Calculated reactions, lowest barriers found (gas phase, electronic energies; relative to separate molecules; products apart, ions in contact; closed-shell steps only)

**C1=CN2NN12.CCC#CP**

| product | barrier (kJ/mol) | reaction energy (kJ/mol) | kind |
|---|---|---|---|
| CCC(=C=P)C1CN2NN12 | 93 ± 3 | -176 ± 3 | addition |
| CC=C=C(P)C1CN2NN12 | 122 ± 3 | -156 ± 3 | addition |
| C1=[N+]2NN2C1.CCC#C[PH-] | 136 ± 9 | 108 ± 9 | hydrogen transfer between molecules |

**CO/N=C(\C)OCSC**

| product | barrier (kJ/mol) | reaction energy (kJ/mol) | kind |
|---|---|---|---|
| C.C=C(N=O)OCSC | 339 ± 9 | 134 ± 3 | loss of methane |
| C=S.CO/N=C(\C)OC | 356 ± 3 | 110 ± 3 |  |
| C=C=NOC.CSCO | 358 ± 3 | 167 ± 3 |  |

**CN1NC1=S.Cc1cn(C)nc1C**

| product | barrier (kJ/mol) | reaction energy (kJ/mol) | kind |
|---|---|---|---|
| C=C1C(C)=NN(C)[C@@H]1S[C@@H]1NN1C | 138 ± 4 | 25 ± 4 | addition |

**OCCc1cc(-c2ccc(C(F)(F)F)cc2)on1**

| product | barrier (kJ/mol) | reaction energy (kJ/mol) | kind |
|---|---|---|---|
| C=O.Cc1cc(-c2ccc(C(F)(F)F)cc2)on1 | 401 ± 5 | 83 ± 5 | loss of formaldehyde |

**NC(=O)CCF**

| product | barrier (kJ/mol) | reaction energy (kJ/mol) | kind |
|---|---|---|---|
| N=C(O)CCF | 195 ± 2 | 51 ± 2 | [1,3] hydrogen shift |
| C=CC(N)=O.F | 252 ± 2 | 54 ± 2 | loss of hydrogen fluoride |
| N/C(O)=C\CF | 261 ± 2 | 91 ± 2 | [1,3] hydrogen shift |
| C=C.F.N=C=O | 270 ± 2 | 130 ± 2 |  |
| N/C(O)=C/CF | 271 ± 2 | 90 ± 2 | [1,3] hydrogen shift |
| C=C.NC(=O)F | 307 ± 2 | 66 ± 2 | loss of ethylene |
| N[C@@]1(O)C[C@H]1F | 350 ± 2 | 163 ± 2 |  |
| CCF.N=C=O | 363 ± 2 | 64 ± 2 | loss of isocyanic acid |
| NC1(F)CCO1 | 385 ± 2 | 103 ± 2 |  |

**C=C[C@@]1(F)CC[C@@H](C)C1=O**

| product | barrier (kJ/mol) | reaction energy (kJ/mol) | kind |
|---|---|---|---|
| C=CC1=CCC(C)C1=O.F | 241 ± 3 | 5 ± 3 | loss of hydrogen fluoride |
| C=C/C(F)=C(\O)C(C)C=C | 350 ± 9 | 108 ± 3 |  |
| C=C=CCCC(C)C(=O)F | 365 ± 3 | 51 ± 3 |  |

**COC(O)(C#CO)CO**

| product | barrier (kJ/mol) | reaction energy (kJ/mol) | kind |
|---|---|---|---|
| C=O.OC=C=C(O)CO | 184 ± 2 | 39 ± 2 | loss of formaldehyde |
| CO.O=C(C#CO)CO | 192 ± 2 | 41 ± 2 | loss of methanol |
| CO.O=C=C=C(O)CO | 197 ± 2 | -25 ± 2 | loss of methanol |
| C#CO.COC(=O)CO | 264 ± 2 | -2 ± 2 |  |
| COC(O)(C=C=O)CO | 289 ± 2 | -128 ± 2 |  |

**CO/C=C(\C)C(C)(CS)SCl**

| product | barrier (kJ/mol) | reaction energy (kJ/mol) | kind |
|---|---|---|---|
| CO[C@@H]1SC[C@@](C)(SCl)[C@H]1C | 195 ± 3 | -70 ± 3 |  |
| CO[C@@H]1SC[C@](C)(SCl)[C@H]1C | 213 ± 3 | -70 ± 3 |  |